Easiest reactions found, calculated (gas phase, electronic energies; reactants and products apart; closed-shell steps only)

# BC.C#C
* C=CBC, barrier -0.1 ± 0.3 kcal/mol, ΔE = -51.7 ± 0.3 kcal/mol  (addition)
* B/C=C\C, barrier 14.8 ± 0.3 kcal/mol, ΔE = -42.0 ± 0.3 kcal/mol
* C#CBC.[H][H], barrier 16.8 ± 0.3 kcal/mol, ΔE = -9.8 ± 0.3 kcal/mol
* BC#C.C, barrier 23.2 ± 0.3 kcal/mol, ΔE = -13.5 ± 0.3 kcal/mol

* * *

# C=C[C@@H](N)N(CN)[C@H](C)F
* C/C(F)=N/CN.C/C=C/N, barrier 53.3 ± 0.7 kcal/mol, ΔE = 8.2 ± 0.7 kcal/mol
* C[C@@H]1NCN([C@H](C)F)[C@@H]1N, barrier 59.1 ± 0.7 kcal/mol, ΔE = -12.9 ± 0.7 kcal/mol
* C=C[C@@H](N)N[C@H](C)F.C=N, barrier 62.2 ± 0.7 kcal/mol, ΔE = 17.8 ± 0.7 kcal/mol
* C=CC(N)NCN.C=CF, barrier 77.1 ± 0.7 kcal/mol, ΔE = 29.0 ± 0.7 kcal/mol
* C[C@@H]1N[C@H]1N(CN)[C@H](C)F, barrier 80.7 ± 0.7 kcal/mol, ΔE = 9.6 ± 0.7 kcal/mol
* C=C.CC(F)N(C=N)CN, barrier 82.5 ± 0.7 kcal/mol, ΔE = 9.9 ± 0.7 kcal/mol  (loss of ethylene)

* * *

# CCC(C)/C=N/CF
* C/C=C\NCF.C=C, barrier 59.1 ± 0.6 kcal/mol, ΔE = 28.5 ± 0.6 kcal/mol  (loss of ethylene)
* C=N/C=C(\C)CC.F, barrier 70.0 ± 0.6 kcal/mol, ΔE = 14.0 ± 0.6 kcal/mol  (loss of hydrogen fluoride)
* C/C=C\C.C=NCF, barrier 78.9 ± 0.6 kcal/mol, ΔE = 28.3 ± 0.6 kcal/mol
* C=C.CC/C=N/CF, barrier 107.1 ± 0.6 kcal/mol, ΔE = 26.4 ± 0.6 kcal/mol  (loss of ethylene)

* * *

# C#CCO.C=P
* CPC=C=CO, barrier 13.8 ± 0.4 kcal/mol, ΔE = -34.7 ± 0.4 kcal/mol  (addition)
* OC=C=CCP, barrier 18.6 ± 0.4 kcal/mol, ΔE = -29.6 ± 0.4 kcal/mol  (addition)
* C#CCOPC, barrier 27.4 ± 0.4 kcal/mol, ΔE = -35.4 ± 0.4 kcal/mol  (addition)
* C=P/C=C/CO, barrier 28.4 ± 0.4 kcal/mol, ΔE = -44.5 ± 0.4 kcal/mol  (addition)
* C#CCOCP, barrier 37.8 ± 0.4 kcal/mol, ΔE = -14.3 ± 0.4 kcal/mol  (addition)

* * *

# CC#CC(=O)CCC(=O)O
* CC#CC1=CCC(O)(O)O1, barrier 50.7 ± 0.4 kcal/mol, ΔE = 17.8 ± 0.4 kcal/mol
* CC#CC1(O)CC=C(O)O1, barrier 52.9 ± 0.4 kcal/mol, ΔE = 27.0 ± 0.4 kcal/mol
* C=CC(=O)O.CC=C=C=O, barrier 53.7 ± 0.4 kcal/mol, ΔE = 32.4 ± 0.4 kcal/mol
* C=C=C=C(O)CCC(=O)O, barrier 63.0 ± 0.4 kcal/mol, ΔE = 18.6 ± 0.4 kcal/mol  ([1,5] hydrogen shift)
* C#CC.O=C1CCC(=O)O1, barrier 66.9 ± 0.4 kcal/mol, ΔE = 7.4 ± 0.4 kcal/mol
* CC#CC(=O)CC.O=C=O, barrier 76.1 ± 0.4 kcal/mol, ΔE = -4.3 ± 0.4 kcal/mol  (loss of carbon dioxide)
* CC#CC(=O)CC=C(O)O, barrier 76.5 ± 0.4 kcal/mol, ΔE = 26.9 ± 0.4 kcal/mol  ([1,3] hydrogen shift)

* * *

# CCC1=CCN=N[SiH2]1
* C=CC(=[SiH2])CC.N#N, barrier 8.8 ± 0.6 kcal/mol, ΔE = -9.7 ± 0.6 kcal/mol  (retro-[4+2] cycloaddition)
* CCC1=C[CH-][NH+]=N[SiH2]1, barrier 48.3 ± 0.6 kcal/mol, ΔE = -7.1 ± 0.6 kcal/mol  ([1,2] hydrogen shift)
* C=CC(CC)[SiH-][N+]#N, barrier 49.5 ± 0.6 kcal/mol, ΔE = -4.8 ± 0.6 kcal/mol
* CCC12CC=NN1[SiH2]2, barrier 50.5 ± 0.6 kcal/mol, ΔE = 7.6 ± 0.6 kcal/mol
* C/C=C1\[SiH2]NN2CC12, barrier 73.9 ± 0.6 kcal/mol, ΔE = 7.5 ± 0.6 kcal/mol

* * *

# C1=CC12N=N2.CP(C)#CC=O
* CP(C)C1=CO[C@@H]2[C@H]1C21N=N1, barrier -0.2 ± 0.8 kcal/mol, ΔE = -93.0 ± 0.8 kcal/mol  ([3+2] cycloaddition)

* * *

# NCC(=O)CCC(=O)CC(=O)O
* C=C(O)CCC(=O)CN.O=C=O, barrier 27.0 ± 0.8 kcal/mol, ΔE = 5.1 ± 0.8 kcal/mol  (loss of carbon dioxide)
* NCC1=CCC(O)(CC(=O)O)O1, barrier 45.5 ± 0.8 kcal/mol, ΔE = 6.6 ± 0.8 kcal/mol
* NCC1=CCC(=O)CC(O)(O)O1, barrier 49.8 ± 0.8 kcal/mol, ΔE = 19.9 ± 0.8 kcal/mol
* NCC(=O)CCC(=O)C=C(O)O, barrier 66.9 ± 0.8 kcal/mol, ΔE = 4.3 ± 0.8 kcal/mol  ([1,3] hydrogen shift)
* CC(=O)CCC(=O)CN.O=C=O, barrier 77.9 ± 0.8 kcal/mol, ΔE = -8.3 ± 0.8 kcal/mol  (loss of carbon dioxide)